Easiest reactions found, calculated (electronic energies, gas phase; products apart; closed-shell steps only)

**C=N[C@@H](O)[C@H](Cl)P(C)C**

| product | barrier (kcal/mol) | reaction energy (kcal/mol) | kind |
|---|---|---|---|
| C=N.CP(C)C(Cl)C=O | 47.1 ± 0.6 | 18.0 ± 0.6 |  |
| C=N[C@@H](O)[C@@H](C)P(C)Cl | 56.5 ± 0.6 | -14.2 ± 0.6 |  |
| C=N/C=C\Cl.CP(C)O | 85.5 ± 0.7 | 10.8 ± 0.6 |  |
| C=NC=O.CP(C)CCl | 87.3 ± 0.6 | 13.7 ± 0.6 |  |


**NC1=CC=C=C1CF**

| product | barrier (kcal/mol) | reaction energy (kcal/mol) | kind |
|---|---|---|---|
| N[C]/C=C\C#CCF | 26.0 ± 2.1 | 9.2 ± 2.1 | ring opening |
| NC1=CC=C/C1=C\F | 48.7 ± 2.1 | -57.5 ± 2.1 | [1,3] hydrogen shift |
| N=C1CC=C=C1CF | 67.4 ± 2.1 | 3.5 ± 2.1 | [1,3] hydrogen shift |
| NC1=C(CF)C=C=C1 | 74.8 ± 2.1 | 0.6 ± 2.1 | [1,5] hydrogen shift |
| N=C1C=CC=C1CF | 76.6 ± 2.1 | -56.8 ± 2.1 | [1,5] hydrogen shift |
| NC1(CF)C#CC=C1 | 78.4 ± 2.1 | 32.7 ± 2.1 | [1,5] shift of a group |


**CSC(O)(S)C(N)=C=O**

| product | barrier (kcal/mol) | reaction energy (kcal/mol) | kind |
|---|---|---|---|
| CS.NC(=C=O)C(O)=S | 32.1 ± 0.7 | -2.5 ± 0.6 | loss of methanethiol |
| CSC(=S)C(N)=C=O.O | 35.4 ± 0.6 | -7.0 ± 0.6 | loss of water |
| CSC(=O)C(N)=C=O.S | 37.8 ± 0.6 | -6.2 ± 0.6 | loss of hydrogen sulfide |
| CS.NC(=C=O)C(=O)S | 40.2 ± 0.6 | -1.8 ± 0.6 | loss of methanethiol |
| C=S.N/C(C=O)=C(\O)S | 40.4 ± 0.6 | 9.9 ± 0.6 |  |
| CSC1(S)OC(O)=C1N | 70.0 ± 0.7 | 12.7 ± 0.6 |  |


**O=C1CC[C@@H]2CO[C@H]12**

| product | barrier (kcal/mol) | reaction energy (kcal/mol) | kind |
|---|---|---|---|
| C=O.O=C1C=CCC1 | 57.2 ± 2.0 | 2.6 ± 0.3 | retro-[2+2] cycloaddition |
| C=CCCC(=O)C=O | 65.6 ± 0.3 | -0.4 ± 0.4 |  |
| OC1=C2OCC2CC1 | 84.8 ± 0.3 | 26.3 ± 0.3 | [1,3] hydrogen shift |
| O=C[C@H]1CC[C@@H]2O[C@@H]21 | 86.7 ± 0.4 | 1.4 ± 0.3 |  |